Calculated reactions, lowest barriers found (gas phase, electronic energies; products apart; ±2 kJ/mol)

From C=C(C)C(O)OC[SiH3]
- C=C(C)C=O.OC[SiH3]: activation energy 188 kJ/mol, energy change 45 kJ/mol
- C[C@H]1C[SiH2]CO[C@@H]1O: activation energy 208 kJ/mol, energy change -104 kJ/mol
- CC1(C)[SiH2]COC1O: activation energy 250 kJ/mol, energy change -96 kJ/mol
- CC1(C)OC1OC[SiH3]: activation energy 268 kJ/mol, energy change 35 kJ/mol
- C=CC.O=COC[SiH3]: activation energy 335 kJ/mol, energy change 9 kJ/mol  (loss of propene)